Isomers, calculated energies in kJ/mol (gas phase, no zero-point energy; best shapes found)

COCC(Cl)CCS(C)(=O)=O < COCC(Cl)CC=S(C)(=O)O < C=S(=O)(O)CCC(Cl)COC < COCC1(Cl)CCS1(C)(=O)O < COC1C(Cl)CCS1(C)(=O)O
0, 197 ± 3, 199 ± 3, 241 ± 3, 243 ± 3

---

CC(CCl)C(F)F < CCC(Cl)C(F)F < CC[C@H](F)[C@H](F)Cl
0, 6 ± 2, 34 ± 2

---

CN1CNCN(C)S1 < C=NCNCNSC < CSN1CNCN1C < C=NCN(NC)SC < C=NCN(C)/N=[SH]/C < CSN1[CH-]NC[NH+]1C
0, 7 ± 2, 45 ± 2, 86 ± 2, 238 ± 2, 337 ± 2

---

CC(=O)NCCCCl < C/C(O)=N\CCCCl < CC(=N)OCCCCl < C=C([O-])[NH2+]CCCCl
0, 59 ± 2, 67 ± 2, 184 ± 2

---

C=CC(=O)OC(O)N=C(O)O < O=C=CCC(O)(O)/[N+]([O-])=C\O < OC1OC2=CCC(O)(O)N1O2
0, 276 ± 3, 359 ± 3

---

CO/C([O-])=C1\CCOC1 < C=C(CC[O-])C(=O)OC < C=C([CH-]CO)C(=O)OC < [CH-]=C(CCO)C(=O)OC < C=C(C[CH-]O)C(=O)OC
0, 46 ± 2, 50 ± 2, 76 ± 2, 180 ± 2

---

CCOCC(=O)NO < C[C@H]1OC[C@H](NO)O1 < CC(O)OC/C=N\O
0, 28 ± 2, 31 ± 2

---

CC(C)(Cl)C(=S)S < CS/C(S)=C(\C)Cl < C[SH+]/C([S-])=C(\C)Cl
0, 36 ± 2, 183 ± 2

---

C=C([O-])CC(CCO)OC(F)(F)F < C=C(CC([O-])CCO)OC(F)(F)F < OCCC1C[C-](OC(F)(F)F)CO1
0, 40 ± 4, 118 ± 4

---

CCS[C@@H]1CCO[C@H]1F < CCS[C@H]1OCC[C@@H]1F < CCSCCC(F)C=O < C=C[C@H](F)[C@H](O)SCC < CC[S+]1[CH-]C(F)CCO1
0, 25 ± 3, 37 ± 3, 69 ± 3, 235 ± 3